Computed reactions, easiest found (gas phase, electronic energies; products apart; closed-shell steps only)

CCC(C)(C)C#CC=O

| product | reaction energy (kcal/mol) | barrier (kcal/mol) |
|---|---|---|
| C=C.CC(C)=C=CC=O | +20.2 ± 0.4 | 55.8 ± 0.4 |
| CCC1(C)CC1=C=CO | +24.2 ± 0.4 | 74.5 ± 0.4 |
| CC1C(=C=CO)C1(C)C | +23.3 ± 0.4 | 74.9 ± 0.4 |


CN(CO)OC(C)(C)Cl

| product | reaction energy (kcal/mol) | barrier (kcal/mol) |
|---|---|---|
| C=O.CNOC(C)(C)Cl | +21.9 ± 0.6 | 46.9 ± 0.7 |
| C=NCO.CC(C)(O)Cl | -13.4 ± 0.6 | 57.4 ± 0.6 |
| CC(C)=O.CN(Cl)CO | +1.4 ± 0.6 | 67.5 ± 2.1 |